Computed reactions, easiest found (gas phase, no zero-point energy; products apart, ions in contact; closed-shell steps only; machine-learned potential)

{
 "reactant": "CCC1(OC)CCON1",
 "reactions_kcal_mol": [
  {
   "product": "CCC1=NOCC1.CO",
   "barrier": 50.9,
   "reaction_energy": 2.7,
   "error": 0.7,
   "type": "loss of methanol"
  },
  {
   "product": "C/C=C1/CCON1.CO",
   "barrier": 58.4,
   "reaction_energy": 19.3,
   "error": 0.6,
   "type": "loss of methanol"
  },
  {
   "product": "CCC1=CCON1.CO",
   "barrier": 60.8,
   "reaction_energy": 19.7,
   "error": 0.6,
   "type": "loss of methanol"
  },
  {
   "product": "C=O.CCC1(OC)CN1",
   "barrier": 71.5,
   "reaction_energy": 8.2,
   "error": 2.1,
   "type": "loss of formaldehyde"
  },
  {
   "product": "C=CC(CC)(NO)OC",
   "barrier": 85.3,
   "reaction_energy": 10.4,
   "error": 0.6
  },
  {
   "product": "CC.COC1=NOCC1",
   "barrier": 95.6,
   "reaction_energy": 5.4,
   "error": 0.6,
   "type": "loss of ethane"
  }
 ]
}


{
 "reactant": "NN(Cl)C(=O)O",
 "reactions_kcal_mol": [
  {
   "product": "[Cl-].[NH2+]=NC(=O)O",
   "barrier": 21.3,
   "reaction_energy": 7.0,
   "error": 0.4,
   "type": "dissociation"
  },
  {
   "product": "Cl.N=NC(=O)O",
   "barrier": 25.0,
   "reaction_energy": -3.0,
   "error": 0.5,
   "type": "loss of hydrogen chloride"
  },
  {
   "product": "[NH2+]=NC([O-])(O)Cl",
   "barrier": 26.8,
   "reaction_energy": 25.4,
   "error": 0.4,
   "type": "[1,2] shift of a group"
  },
  {
   "product": "NNCl.O=C=O",
   "barrier": 35.0,
   "reaction_energy": -9.2,
   "error": 0.4,
   "type": "loss of carbon dioxide"
  }
 ]
}


{
 "reactant": "CC(C)(C)O[N+](=O)c1ccco1",
 "reactions_kcal_mol": [
  {
   "product": "C[O+]=C(C)C.O=Nc1ccco1",
   "barrier": 51.6,
   "reaction_energy": -11.8,
   "error": 0.9
  },
  {
   "product": "C/[O+]=N\\c1ccco1.CC(C)=O",
   "barrier": 77.5,
   "reaction_energy": -8.7,
   "error": 0.8,
   "type": "loss of acetone"
  }
 ]
}